Calculated relative energies of isomers, eV (gas phase, electronic energies; best shapes found; ±0.02 eV)

| isomer | energy |
|---|---|
| CCC1=CCOC1(F)S | 0.00 |
| CC/C(=C/CO)C(F)=S | 0.46 |
| CCC(/C=C/O)=C(\F)S | 0.62 |
| CCC1=CCOSC1F | 0.72 |
| C=C/C(CC)=C(/F)SO | 1.19 |
| CC/C(=C(\F)S)C1CO1 | 1.40 |

| isomer | energy |
|---|---|
| C[Si@H]1CCS[C@@H](N)N1 | 0.00 |
| C[SiH](CCS)NC=N | 0.14 |
| C[SiH](CCS)/N=C/N | 0.18 |
| C[SiH](N)CCSC=N | 0.29 |
| C=C[Si@H](C)N[C@H](N)S | 0.82 |
| C[SiH](CC[S-])/[NH+]=C/N | 0.83 |
| C[SiH2]CCSC(=N)N | 1.03 |